Easiest reactions found, calculated (gas phase, electronic energies; reactants and products apart; closed-shell steps only; from a machine-learned potential)

From CCC1(C)CC(=CO)C1
* CC[C@@]1(C)C[C@H](C=O)C1, Ea = 63.7 ± 0.4 kcal/mol; ΔE = -8.8 ± 0.4 kcal/mol  ([1,3] hydrogen shift)

---

From CC(F)CC=N.CSC(F)NS
* CS[C@H](F)NS[C@@H](N)C[C@H](C)F, Ea = 27.4 ± 0.9 kcal/mol; ΔE = -20.5 ± 0.8 kcal/mol  (addition)
* CS[C@H](F)NS[C@H](N)C[C@H](C)F, Ea = 28.6 ± 0.9 kcal/mol; ΔE = -20.6 ± 0.8 kcal/mol  (addition)

---

From CC(C)(CCl)CCC=N
* CC(C)(Cl)CCCC=N, Ea = 67.7 ± 0.6 kcal/mol; ΔE = -2.8 ± 0.6 kcal/mol
* CC(C)(CCl)C/C=C/N, Ea = 68.2 ± 0.6 kcal/mol; ΔE = 0.4 ± 0.6 kcal/mol  ([1,3] hydrogen shift)
* CC1(C)CC(C=N)C1.Cl, Ea = 79.6 ± 0.7 kcal/mol; ΔE = 21.3 ± 0.6 kcal/mol  (loss of hydrogen chloride)
* C#N.CCC(C)(C)CCl, Ea = 105.2 ± 0.7 kcal/mol; ΔE = 7.9 ± 0.6 kcal/mol  (loss of hydrogen cyanide)

---

From CC[C@H]1C[C@@H](OC)[C@@H]1F
* CCC1C=C(OC)C1.F, Ea = 70.6 ± 0.7 kcal/mol; ΔE = 13.8 ± 0.6 kcal/mol  (loss of hydrogen fluoride)
* C=COC.CC/C=C/F, Ea = 72.8 ± 2.1 kcal/mol; ΔE = 23.4 ± 0.6 kcal/mol  (retro-[2+2] cycloaddition)
* CCC1CC=C1F.CO, Ea = 82.4 ± 0.6 kcal/mol; ΔE = 23.2 ± 0.6 kcal/mol  (loss of methanol)

---

From C#CC1(C)CN1.C=NOCC=S
* C=NO/C=C/S/C=C/C1(C)CN1, Ea = 23.2 ± 0.8 kcal/mol; ΔE = -40.4 ± 0.8 kcal/mol  (addition)
* CC1=C=CN(OCC=S)CCN1, Ea = 46.4 ± 0.8 kcal/mol; ΔE = -25.4 ± 0.8 kcal/mol

---

From O=C(Cl)c1[c-][nH+]co1
* O=CNC#CC(=O)Cl, Ea = 9.6 ± 0.6 kcal/mol; ΔE = -13.1 ± 0.6 kcal/mol  (ring opening)
* O=C(Cl)c1cnco1, Ea = 45.6 ± 0.6 kcal/mol; ΔE = -46.6 ± 0.6 kcal/mol  ([1,2] hydrogen shift)